Isomers by computed energy, kcal/mol (gas phase, no zero-point energy; best shapes found; from a machine-learned potential, ±0.6 kcal/mol)

B[C@H]1CCB(O)[C@H]1C < B[C@@H]1[C@H](C)BO[C@H]1C < BC1[C@H](C)B(O)[C@H]1C < B[C@@H](C=C)[C@H](C)BO
0.0, 10.6, 16.3, 23.0

CC1=C(O)C(=S)C(=P)C1 < CC1=C(P)CC(=S)C1=O < CC1(C)C(=O)C(=S)C1=P < C[C@@]12C[C@]1(P)C(=S)C2=O < CC1=CC1(P)C(S)=C=O
0.0, 4.0, 25.6, 31.6, 62.0

C=NC(=C)C(C)(C)Cl < CC(C)(Cl)C1=NCC1 < CC1(C)C/C1=N/CCl
0.0, 0.4, 16.4

CC(=O)CC(C)NN < C/C(O)=C/C(C)NN < C/C(O)=[C-]/C(C)[NH2+]N
0.0, 6.6, 78.5

NCC(N)C1=NCNNC1=S < NCC(N)C1=NCNN=C1S < NCC(N)C1=C(S)N=NCN1 < NCC(N)/C=N/CNN=C=S
0.0, 6.1, 12.7, 20.8

FC1=C(S)CCCC1 < CC1CCC(F)=C1S < CCCCC(F)=C=S
0.0, 4.4, 33.0

CN(C=S)CON < CN1CONC1S < C[NH+]1CONC1[S-] < C=[N+](C)C([S-])NO
0.0, 5.5, 21.9, 23.8

BOC(O)C#C < BOC(O)=C=C < [BH3-]OC(=[OH+])C#C
0.0, 0.9, 20.5

O=C(S)C1CCS1 < OC(=S)C1CCS1 < O=C=CCCSS < O/C(S)=C\CC=S
0.0, 2.1, 7.6, 16.7

C/N=C(/OC)C1C=CC=C1N < C/N=C(/OC)C1=CC=CC1N < C/N=C(/OC)C1=CC(N)C=C1 < C\N=C(/C=C/C=C\C=N)OC < C=N/C(OC)=C1\CC=CC1N < C/N=C(/OC)C1=CC[C@@H]2N[C@H]12
0.0, 3.7, 5.8, 12.4, 15.4, 17.4